Calculated relative energies of isomers, kJ/mol (electronic energies, gas phase; best shapes found; machine-learned potential)

| isomer | energy |
|---|---|
| C=C(Cl)CP(F)F | 0 |
| F[C@@H]1C[C@H](Cl)P1F | 134 ± 2 |
| FCC/C(Cl)=P/F | 140 ± 2 |
| FCC1(Cl)CP1F | 145 ± 2 |
| C=C(Cl)P(F)CF | 154 ± 2 |
| C=C(F)P(Cl)CF | 187 ± 2 |

---

| isomer | energy |
|---|---|
| C=NC(=C=C(C)C)CN | 0 |
| C=NC#CC(C)(C)CN | 21 ± 3 |
| C=N[C][C@@H]1C[C@]1(C)CN | 108 ± 3 |

---

| isomer | energy |
|---|---|
| O=C=C1CCN(S)C1 | 0 |
| C=[N+]1CC/C1=C(\[O-])S | 53 ± 2 |
| O=C=C1CCN1CS | 88 ± 2 |
| O=CC1=[N+](C[S-])CC1 | 118 ± 2 |
| O=C=C1CC[NH+]1C[S-] | 175 ± 2 |

---

| isomer | energy |
|---|---|
| CC(=O)C(Cl)(N(C)O)P(C)N | 0 |
| CN([O-])C(=P(C)=[NH2+])C(C)(O)Cl | 20 ± 3 |
| C=C(O)C(Cl)(N(C)O)P(C)N | 46 ± 3 |

---

| isomer | energy |
|---|---|
| C[C@@H]1C[C@@]1(C)C(N)=O | 0 |
| C[C@@H]1C[C@@]1(C)C(=N)O | 57 ± 2 |
| CC(C)C1(C)OC1=N | 118 ± 2 |
| CCCC1(C)OC1=N | 124 ± 2 |

---

| isomer | energy |
|---|---|
| COC(O)C(C)=O | 0 |
| C=C(O)C(O)OC | 52 ± 1 |
| CO[C@@H]1O[C@]1(C)O | 75 ± 1 |